Calculated reaction energies (gas phase, electronic energies; products apart; machine-learned potential)

CCC1=C(CC=O)[CH2:1][S:2]1>>CCC(C(CC=O)=[CH2:1])=[S:2]
broken C1-S2
ΔE -2.1 ± 0.6 kcal/mol

CC[C:1]1=C([CH2:2][CH:3]=[O:4])CS1>>CC[C:1]12SCC1=[CH:2][CH2:3][O:4]2
broken C2-H5; formed C1-O4, C3-H5
ΔE 10.1 ± 0.6 kcal/mol

CCC1=C([CH2:1]C=[O:2])CS1>>CCC1=C(/[CH:1]=C/[OH:2])CS1
broken C1-H3; formed O2-H3
ΔE 3.4 ± 0.6 kcal/mol

C=C[CH2:1][O:2][CH2:3]/C=[CH:4]/C(F)F>>C=C[CH:1]=[O:2].FC(F)[CH2:4]C=[CH2:3]
broken C1-H5, O2-C3; formed C4-H5
ΔE -1.6 ± 0.7 kcal/mol

FC(F)/C=C/[CH2:4][O:3][CH2:2]C=[CH2:1]>>C([CH3:1])=[CH2:2].FC(F)/C=C/[CH:4]=[O:3]
broken C2-O3, C4-H5; formed C1-H5
ΔE 0.3 ± 0.7 kcal/mol

C=CC[O:1][CH2:2]/[CH:3]=C/C(F)F>>C=CC[OH:1].FC(F)C=[C:3]=[CH2:2]
broken O1-C2, C3-H4; formed O1-H4
ΔE 25.5 ± 0.7 kcal/mol

C=CCO[CH2:1]/C=C/[CH:2](F)[F:3]>>C=CCO/[CH:1]=C/C=[CH:2]/F.[FH:3]
broken C1-H4, C2-F3; formed F3-H4
ΔE 12.1 ± 0.7 kcal/mol

C=CCO[CH2:1]/C=C/[CH:2](F)[F:3]>>C=CCO/[CH:1]=C/C=[CH:2]\F.[FH:3]
broken C1-H4, C2-F3; formed F3-H4
ΔE 10.8 ± 0.7 kcal/mol

C=CCOC/C=[CH:1]/[CH:2](F)[F:3]>>C=CCOCC=[C:1]=[CH:2]F.[FH:3]
broken C1-H4, C2-F3; formed F3-H4
ΔE 35.0 ± 0.7 kcal/mol

CC[N:1](C(F)=[O:4])[O:2][CH3:3]>>CC/[N:1]=C(\F)[OH:4].[O:2]=[CH2:3]
broken N1-O2, C3-H5; formed O4-H5
ΔE -7.0 ± 0.6 kcal/mol

CC[N:1](C(F)=[O:4])[O:2][CH3:3]>>CC/[N:1]=C(/F)[OH:4].[O:2]=[CH2:3]
broken N1-O2, C3-H5; formed O4-H5
ΔE -3.8 ± 0.6 kcal/mol

CO[N:3](C(F)=[O:4])[CH2:2][CH3:1]>>CO/[N:3]=C(\F)[OH:4].[CH2:1]=[CH2:2]
broken C1-H5, C2-N3; formed O4-H5
ΔE 39.4 ± 0.6 kcal/mol

C[CH2:1][N:2](C(=O)F)[O:3]C>>C/[CH:1]=[N:2]\C(=O)F.C[OH:3]
broken C1-H4, N2-O3; formed O3-H4
ΔE -14.8 ± 0.6 kcal/mol

CO[N:3](C(F)=[O:4])[CH2:2][CH3:1]>>CO/[N:3]=C(/F)[OH:4].[CH2:1]=[CH2:2]
broken C1-H5, C2-N3; formed O4-H5
ΔE 35.6 ± 0.6 kcal/mol

N[CH:1](N=[S:2])[C:3]1(N)CC[CH2:4]1>>N/[CH:1]=N\[SH:2].N[C:3]1=[CH:4]CC1
broken C1-C3, C4-H5; formed S2-H5
ΔE 0.7 ± 2.1 kcal/mol

N[CH:1](N=[S:2])[C:3]1(N)CC[CH2:4]1>>N/[CH:1]=N/[SH:2].N[C:3]1=[CH:4]CC1
broken C1-C3, C4-H5; formed S2-H5
ΔE 2.8 ± 2.1 kcal/mol

C#C[C:1](=C=C[OH:3])[Br:2]>>C#C[C:1]#CC=[O:3].[BrH:2]
broken C1-Br2, O3-H4; formed Br2-H4
ΔE 7.5 ± 0.6 kcal/mol

BrC([C:2]#[CH:1])=[C:3]=C[OH:4]>>BrC1=[C:3](C=[O:4])[C:2]1=[CH2:1]
broken O4-H5; formed C1-H5, C2-C3
ΔE -0.2 ± 0.5 kcal/mol

C#CC(Br)=[C:1]=C[OH:2]>>C#C/C(Br)=[CH:1]/C=[O:2]
broken O2-H3; formed C1-H3
ΔE -23.9 ± 0.5 kcal/mol

O[CH:2]=C=C(Br)C#[CH:1]>>O[C:2]#CC(Br)=C=[CH2:1]
broken C2-H3; formed C1-H3
ΔE 6.6 ± 0.5 kcal/mol

C=C[CH2:1][O:2][CH2:3]/C=[CH:4]/COC>>C=C[CH:1]=[O:2].COC[CH2:4]C=[CH2:3]
broken C1-H5, O2-C3; formed C4-H5
ΔE -0.3 ± 0.4 kcal/mol

C=[CH:1]COC/[CH:2]=[CH:3]/COC>>C=[C:1]1COC[CH2:2][CH:3]1COC
broken C1-H4; formed C1-C3, C2-H4
ΔE -24.8 ± 0.4 kcal/mol